Lowest calculated barriers found (gas phase, no zero-point energy; relative to separate molecules; machine-learned potential, ±0.8 kcal/mol)

reaction, barrier, reaction energy (kcal/mol)
C#N.C=CCC1=CC(=O)NC1=O>>C=CCC1=CC(=O)N=C1OC=N,34.8,+16.7
C#N.C=CCC1=CC(=O)NC1=O>>C=CCC1=CC(OC=N)=NC1=O,35.0,+16.1
C#N.C=CCC1=CC(=O)NC1=O>>C=CCC1=C2NC(=O)C1N=CO2,75.5,+67.5
C#N.C=CCC1=CC(=O)NC1=O>>C=CCC1C=C(OC#N)NC1=O,110.9,+21.1
C#N.N#CC1=CC(=O)NC1=O>>N#CC1=CC(=O)N=C1OC=N,32.8,+15.8
C#N.N#CC1=CC(=O)NC1=O>>N#CC1=CC(OC=N)=NC1=O,32.8,+15.4
C#N.N#CC1=CC(=O)NC1=O>>O=C1NC(=O)C2N=CN=C=C12,39.4,+27.9
C#N.N#CC1=CC(=O)NC1=O>>N#CC1C(=O)NC(=O)C1=C=N,60.5,-5.6
C#N.N#CC1=CC(=O)NC1=O>>N#CC1=C=C(OC=N)NC1=O,62.3,+59.3
C#N.N#CC1=CC(=O)NC1=O>>N#CC1=C2NC(=O)C1N=CO2,68.3,+62.4
C#N.N#CC1=CC(=O)NC1=O>>N#CC12C=C(NC1=O)OC=N2,77.5,+69.0